Lowest calculated barriers found (gas phase, no zero-point energy; reactants and products apart; closed-shell steps only)

Start: C=C1[C@@H]2ONC[C@]12F

| product | barrier (eV) | reaction energy (eV) |
|---|---|---|
| C=C(C=O)C1(F)CN1 | 1.36 ± 0.03 | -2.44 ± 0.02 |
| CC1=CC1(F)CN=O | 2.02 ± 0.03 | +0.25 ± 0.02 |


Start: C/[NH+]=C/C(=O)[S-].CC1C=C(N)S1

| product | barrier (eV) | reaction energy (eV) |
|---|---|---|
| CN[C@@H](S)C(=O)[C@H]1C(=N)S[C@@H]1C | 0.48 ± 0.04 | -1.54 ± 0.04 |


Start: C[Si](C)(C)CC(=O)C(=O)CS

| product | barrier (eV) | reaction energy (eV) |
|---|---|---|
| C[Si](C)(C)CC(=O)C1(O)CS1 | 1.90 ± 0.03 | +0.17 ± 0.03 |
| C[Si](C)(C)/C=C1/OC1(O)CS | 2.43 ± 0.03 | +1.48 ± 0.03 |
| CC1(CS)O[Si](C)(C)CC1=O | 2.65 ± 0.03 | -1.28 ± 0.03 |
| C[Si](C)(C)CC=O.O=C1CS1 | 2.80 ± 0.03 | +1.31 ± 0.03 |


Start: C=NC(=S)OC.S=C1OSS1

| product | barrier (eV) | reaction energy (eV) |
|---|---|---|
| COC1=NCSC2(OSS2)S1 | 0.55 ± 0.03 | -0.67 ± 0.03 |
| COC1=NCC2(OSS2)SS1 | 1.05 ± 0.04 | -0.81 ± 0.03 |


Start: S=C=NC1=CCO1

| product | barrier (eV) | reaction energy (eV) |
|---|---|---|
| C=CC(=O)N=C=S | 1.13 ± 0.02 | -1.40 ± 0.02 |
| S=C1N=C=CCO1 | 3.36 ± 0.03 | +1.15 ± 0.02 |
| S=C/N=C1/C=CO1 | 3.97 ± 0.02 | +0.72 ± 0.02 |


Start: OC1(C=S)CNCCO1

| product | barrier (eV) | reaction energy (eV) |
|---|---|---|
| OC1(C[S-])C=[NH+]CCO1 | 2.01 ± 0.03 | +1.17 ± 0.03 |
| O=C(C=S)CNCCO | 2.09 ± 0.03 | +0.36 ± 0.03 |
| O=C1CNCCO1.[CH]S | 2.73 ± 0.03 | +2.52 ± 0.03 |
| OCCNCC(O)=C=S | 3.23 ± 0.03 | +1.04 ± 0.03 |
| CNCCOC(=O)C=S | 3.74 ± 0.03 | +0.14 ± 0.03 |


Start: C=CC(C)CCSN

| product | barrier (eV) | reaction energy (eV) |
|---|---|---|
| CC1CCNSCC1 | 3.26 ± 0.02 | -0.54 ± 0.02 |
| C[C@@H]1C[C@@H]1CCSN | 3.57 ± 0.09 | +0.23 ± 0.02 |
| C=C.C=CCCSN | 5.06 ± 0.02 | +1.13 ± 0.02 |


Start: CC(C)CC(=O)C(=O)CB(O)O

| product | barrier (eV) | reaction energy (eV) |
|---|---|---|
| CC(C)CC1(O)OB(O)CC1=O | 2.30 ± 0.04 | +0.04 ± 0.04 |
| CC(C)CC(=O)/C(O)=C/B(O)O | 2.88 ± 0.04 | -0.11 ± 0.04 |
| C[C@@H]1CC(=O)[C@@](O)(CB(O)O)C1 | 3.62 ± 0.04 | -0.43 ± 0.04 |